Calculated reactions, lowest barriers found (gas phase, no zero-point energy; products apart; closed-shell steps only; from a machine-learned potential)

reaction, barrier, reaction energy (kJ/mol)
CC/C(C)=C\C(C)(C)C -> CC[C@@H]1C[C@H]1C(C)(C)C | 331 ± 9 | 18 ± 2
CC/C(C)=C\C(C)(C)C -> C/C=C(\C)CC(C)(C)C | 341 ± 2 | -9 ± 2
CC/C(C)=C\C(C)(C)C -> CC(C)(C)CC1(C)CC1 | 356 ± 9 | 25 ± 2
CC/C(C)=C\C(C)(C)C -> C.CC=C=CC(C)(C)C | 440 ± 8 | 117 ± 2